Easiest computed reactions found for CC(=C=O)C1CO1, by partner (electronic energies, gas phase; relative to the pair in contact; products in contact; closed-shell steps only; ±0.03 eV)

barrier and reaction energy in eV
ammonium → C/C(C#[O+])=C/CO.N   0.24   -0.24
methanethiolate → CSCC([O-])C(C)=C=O   0.50   -0.78
cyanomethanide → CC(=C=O)C([O-])CCC#N   0.55   -1.85
azide ion → CC(=C=O)C([O-])CN=[N+]=[N-]   0.73   -0.10
chloride → C=CC(C)=C=O.[O-]Cl   3.04   2.23